Calculated relative energies of isomers, kcal/mol (electronic energies, gas phase; best shapes found)

isomer,energy
C[Si](C)(C)C(CO)C(F)(F)F,0.0
C[Si](C)(C)C(O)CC(F)(F)F,1.1 ± 0.8
C[Si](C)(C)C(O)C(F)(F)CF,13.6 ± 0.8

isomer,energy
CC(=N)PCN,0.0
CC(N)(P)C=N,2.8 ± 0.4
C=C(N)C(N)P,4.8 ± 0.4
C[C@]1(N)P[C@@H]1N,5.4 ± 0.4

isomer,energy
CN(N)C(=O)CO,0.0
CN(N)/C(O)=C\O,27.9 ± 0.5
CN(N)C1(O)CO1,33.0 ± 0.5
C/[N+]([NH-])=C(/O)CO,33.2 ± 0.5

isomer,energy
CCCOC(C#N)C#CCBr,0.0
CCCOC1(C#CCBr)C=N1,30.8 ± 0.8
CCCOC1C(=N)C1=C=CBr,41.0 ± 0.8

isomer,energy
C[C@H](O)O[Si@H](C)[C@H]1BS1,0.0
CC1O[SiH](C)C2([BH2-][SH+]2)O1,14.5 ± 0.6
C[C@H](O)O[Si@H](C)C1=[S+][BH2-]1,22.6 ± 0.6
B/C(S)=[Si](/C)OC(C)O,29.2 ± 0.6
B[C@@](C)(O)O[Si@H](C)C=S,39.2 ± 0.6

isomer,energy
CC#CN(C)CC(=N)O,0.0
C=NCC(N)(O)C#CC,3.3 ± 0.6
C=C=C1N(C)CC1(N)O,14.0 ± 0.6

isomer,energy
C/C=C/C=C/C=O,0.0
C/C=C/C#CCO,29.3 ± 0.3
C=CC=C=CCO,29.8 ± 0.3
C=C=C=CC(C)O,36.6 ± 0.3

isomer,energy
C/C(=N\C(C)O)SCC=O,0.0
C/C(=N/C(C)O)SCC=O,1.5 ± 0.7
CC(=S)N1O[C@H](C)O[C@@H]1C,24.3 ± 0.7
C=CON(C(C)=S)C(C)O,40.0 ± 0.7
C=CON(C(=C)S)C(C)O,59.7 ± 0.7

isomer,energy
CC/C(=C/N)C(N)=O,0.0
CCOC(=N)/C=C\N,21.5 ± 0.6
CCO/C(N)=C/C=N,29.0 ± 0.6
CCOC(N)=C=CN,54.5 ± 0.6
CCOC([NH-])=C=C[NH3+],87.5 ± 0.6

isomer,energy
CC(=N)CC(=O)ON=C=O,0.0
C=C(C)/N=c1/o[nH]c(=O)o1,1.8 ± 0.7
CC1=NC2(C1)ONC(=O)O2,6.0 ± 0.7
CC1=NC2(C1)ON=C(O)O2,16.2 ± 0.7
C=C1CC(ONC(=O)O)=N1,17.3 ± 0.7